Calculated reactions, lowest barriers found (gas phase, no zero-point energy; relative to separate molecules; products apart, ions in contact; closed-shell steps only; from a machine-learned potential)

reactant: C=C1CCNC1CCl
product: C=C1CC[NH+]2CC12.[Cl-]
barrier: 185 ± 2 kJ/mol
reaction energy: 182 ± 2 kJ/mol

reactant: C=C1CCNC1CCl
product: C=C1CCNC1=C.Cl
barrier: 255 ± 2 kJ/mol
reaction energy: 48 ± 2 kJ/mol

reactant: C=C1CCNC1CCl
product: C=C1[CH-]C[NH2+]C1CCl
barrier: 301 ± 2 kJ/mol
reaction energy: 239 ± 2 kJ/mol

reactant: C=C1CCNC1CCl
product: C/C(=C/CCl)CC=N
barrier: 314 ± 2 kJ/mol
reaction energy: 26 ± 2 kJ/mol

reactant: C=C1CCNC1CCl
product: C=NC(CCl)C(=C)C
barrier: 323 ± 2 kJ/mol
reaction energy: 53 ± 2 kJ/mol

reactant: C=C1CCNC1CCl
product: C=C1C=NCC1.CCl
barrier: 332 ± 2 kJ/mol
reaction energy: 59 ± 2 kJ/mol

reactant: C=C1CCNC1CCl
product: C[C@@]12CCN1[C@H]2CCl
barrier: 377 ± 2 kJ/mol
reaction energy: 111 ± 2 kJ/mol

reactant: C=C1CCNC1CCl
product: C[C@@]12CCN1[C@@H]2CCl
barrier: 384 ± 2 kJ/mol
reaction energy: 121 ± 2 kJ/mol

reactant: CCC(=O)C1=NCCC1
product: C/C=C1/OC12CCCN2
barrier: 230 ± 3 kJ/mol
reaction energy: 151 ± 3 kJ/mol

reactant: CCC(=O)C1=NCCC1
product: C/C=C(\O)C1=NCCC1
barrier: 312 ± 3 kJ/mol
reaction energy: 13 ± 3 kJ/mol

reactant: CCC(=O)C1=NCCC1
product: C1=NCCC1.CC=C=O
barrier: 355 ± 3 kJ/mol
reaction energy: 141 ± 3 kJ/mol

reactant: CCC(=O)C1=NCCC1
product: C=C.O=CC1=NCCC1
barrier: 357 ± 3 kJ/mol
reaction energy: 138 ± 3 kJ/mol

reactant: CCC(=O)C1=NCCC1
product: C=CC(N=C)C(=O)CC
barrier: 358 ± 3 kJ/mol
reaction energy: 114 ± 3 kJ/mol

reactant: CCC(=O)C1=NCCC1
product: C=N/C(=C\C)C(=O)CC
barrier: 363 ± 3 kJ/mol
reaction energy: 89 ± 3 kJ/mol

reactant: CCC(=O)C1=NCCC1
product: CC/C(O)=C1/CCC=N1
barrier: 376 ± 3 kJ/mol
reaction energy: 39 ± 3 kJ/mol

reactant: CCC(=O)C1=NCCC1
product: C=C(/N=C\C)C(=O)CC
barrier: 383 ± 3 kJ/mol
reaction energy: 82 ± 3 kJ/mol

reactant: SC/N=C/NC1C=CC1
product: C=C/C=C/N/C=N/CS
barrier: 112 ± 3 kJ/mol
reaction energy: -61 ± 3 kJ/mol

reactant: SC/N=C/NC1C=CC1
product: [S-]CN/C=[NH+]\C1C=CC1
barrier: 134 ± 3 kJ/mol
reaction energy: 84 ± 3 kJ/mol

reactant: SC/N=C/NC1C=CC1
product: SCN/C=N/C1C=CC1
barrier: 205 ± 3 kJ/mol
reaction energy: -7 ± 3 kJ/mol

reactant: SC/N=C/NC1C=CC1
product: C=CC/C=N/C=N/CS
barrier: 281 ± 9 kJ/mol
reaction energy: -25 ± 3 kJ/mol

reactant: SC/N=C/NC1C=CC1
product: SC/N=C/N1[C@@H]2CC[C@@H]21
barrier: 326 ± 3 kJ/mol
reaction energy: 65 ± 3 kJ/mol

reactant: N/C(S)=C\CNO
product: [NH3+]/C([S-])=C\CNO
barrier: 140 ± 2 kJ/mol
reaction energy: 74 ± 2 kJ/mol

reactant: N/C(S)=C\CNO
product: NC(=S)CCNO
barrier: 167 ± 2 kJ/mol
reaction energy: -69 ± 2 kJ/mol

reactant: N/C(S)=C\CNO
product: N=C/C=C(\N)S.O
barrier: 249 ± 2 kJ/mol
reaction energy: -145 ± 2 kJ/mol

reactant: C=NC(OC#CC)=C(C)C
product: C=NC1=[O+][C-]=C(C)C1(C)C
barrier: 201 ± 3 kJ/mol
reaction energy: 108 ± 9 kJ/mol

reactant: C=NC(OC#CC)=C(C)C
product: C=C=[C-]/[O+]=C(/N=C)C(C)C
barrier: 272 ± 3 kJ/mol
reaction energy: 177 ± 9 kJ/mol

reactant: NNC(=O)F.OC(F)(F)S
product: F.NNC(=O)F.O=C(F)S
barrier: 54 ± 3 kJ/mol
reaction energy: -8 ± 3 kJ/mol

reactant: NNC(=O)F.OC(F)(F)S
product: NNC(O)(F)OC(F)(F)S
barrier: 121 ± 3 kJ/mol
reaction energy: 36 ± 3 kJ/mol

reactant: NNC(=O)F.OC(F)(F)S
product: NNC(O)(F)SC(O)(F)F
barrier: 144 ± 3 kJ/mol
reaction energy: 34 ± 3 kJ/mol

reactant: C#CCC(=[NH2+])OCOC
product: C=C1CC(OCOC)=[NH+]1
barrier: 216 ± 3 kJ/mol
reaction energy: -9 ± 3 kJ/mol

reactant: C#CCC(=[NH2+])OCOC
product: C#CCC(=N)OC[OH+]C
barrier: 255 ± 3 kJ/mol
reaction energy: 163 ± 3 kJ/mol

reactant: C#CCC(=[NH2+])OCOC
product: C#CCC(=N)O.C=[O+]C
barrier: 267 ± 3 kJ/mol
reaction energy: 185 ± 3 kJ/mol

reactant: C#CCC(=[NH2+])OCOC
product: C#CCC(=[NH2+])OC.C=O
barrier: 286 ± 3 kJ/mol
reaction energy: 16 ± 3 kJ/mol

reactant: C#CCC(=[NH2+])OCOC
product: C#CCC(=O)[NH2+]C.C=O
barrier: 328 ± 3 kJ/mol
reaction energy: 46 ± 3 kJ/mol

reactant: C#CCC(=[NH2+])OCOC
product: C#CC.C=[O+]C.N=C=O
barrier: 452 ± 3 kJ/mol
reaction energy: 168 ± 3 kJ/mol

reactant: O=C1[SiH2]C1F.[S-]c1c[nH+]oc1
product: OC1=C(F)[SiH2]1.Sc1cnoc1
barrier: -4 ± 4 kJ/mol
reaction energy: -164 ± 3 kJ/mol

reactant: O=C1[SiH2]C1F.[S-]c1c[nH+]oc1
product: O[C@@]1(Sc2cnoc2)[SiH2][C@H]1F
barrier: 44 ± 3 kJ/mol
reaction energy: -250 ± 3 kJ/mol

reactant: O=C1[SiH2]C1F.[S-]c1c[nH+]oc1
product: FC1=C(OC2ONCC2=S)[SiH2]1
barrier: 99 ± 4 kJ/mol
reaction energy: -104 ± 3 kJ/mol

reactant: C/C(N)=C(/C)OC(=N)C=N
product: CC(=O)C(C)N.N#CC=N
barrier: 176 ± 3 kJ/mol
reaction energy: 19 ± 3 kJ/mol

reactant: N=C(CO)[SiH2]O
product: C=C=N.O[SiH2]O
barrier: 214 ± 2 kJ/mol
reaction energy: -42 ± 2 kJ/mol

reactant: N=C(CO)[SiH2]O
product: NC1([SiH2]O)CO1
barrier: 288 ± 2 kJ/mol
reaction energy: 55 ± 2 kJ/mol

reactant: N=C(CO)[SiH2]O
product: N=CCO[SiH2]O
barrier: 308 ± 2 kJ/mol
reaction energy: -111 ± 2 kJ/mol

reactant: O=COC/C=C\[SiH3]
product: C=CC([SiH3])OC=O
barrier: 190 ± 2 kJ/mol
reaction energy: 14 ± 2 kJ/mol

reactant: O=COC/C=C\[SiH3]
product: C=CC[SiH3].O=C=O
barrier: 225 ± 2 kJ/mol
reaction energy: -85 ± 2 kJ/mol

reactant: C=C[C@@]1(C#CC)N[Si@@H]1C
product: CC#CC1=CC[SiH](C)N1
barrier: 149 ± 3 kJ/mol
reaction energy: -177 ± 3 kJ/mol

reactant: C=C[C@@]1(C#CC)N[Si@@H]1C
product: CC#CC(=C/C)/[NH+]=[Si-]/C
barrier: 164 ± 3 kJ/mol
reaction energy: -44 ± 3 kJ/mol

reactant: C=C[C@@]1(C#CC)N[Si@@H]1C
product: C=CC(=C=CC)N[SiH]=C
barrier: 174 ± 3 kJ/mol
reaction energy: 32 ± 3 kJ/mol

reactant: C=C[C@@]1(C#CC)N[Si@@H]1C
product: CC#C/C(=C/C)[Si](C)=N
barrier: 197 ± 9 kJ/mol
reaction energy: -59 ± 3 kJ/mol

reactant: C=C[C@@]1(C#CC)N[Si@@H]1C
product: C=C=C=C(C=C)[SiH](C)N
barrier: 204 ± 9 kJ/mol
reaction energy: -92 ± 3 kJ/mol

reactant: C=C[C@@]1(C#CC)N[Si@@H]1C
product: C=C=C1[C@@H](C)[C@]12N[Si@@H]2C
barrier: 253 ± 3 kJ/mol
reaction energy: 91 ± 3 kJ/mol

reactant: C=C[C@@]1(C#CC)N[Si@@H]1C
product: C#CC.C=CC1=N[SiH]1C
barrier: 349 ± 3 kJ/mol
reaction energy: 96 ± 3 kJ/mol